Computed reactions and their energies (electronic energies, gas phase; products apart; closed-shell steps only; ±0.5 kcal/mol)

**CC1C=NCNN1**

| product | reaction energy (kcal/mol) |
|---|---|
| C=N/C=C/C.N=N | 32.5 |
| CC(N)/C=N\C=N | -13.5 |
| CC(=N)/C=N\CN | -11.1 |
| C=NNC(C)C=N | 6.6 |